Isomers, calculated energies in eV (electronic energies, gas phase; best shapes found; from a machine-learned potential)

isomer,energy
CCO[C@@](C)(N)[C@H]1CP1,0.00
CCOC(C)(N)C(C)=P,0.10 ± 0.03
C=C(P)C(C)(N)OCC,0.11 ± 0.03
CCO/C(C)=C(\P)CN,0.34 ± 0.03

isomer,energy
Nc1ccc(C(O)Cl)cc1,0.00
NC1(Cl)C=CC(=CO)C=C1,1.13 ± 0.03
N=C1C=CC(C(O)Cl)=CC1,1.16 ± 0.03

isomer,energy
C=NC1=CCC1=O,0.00
C=NC1=CC1C=O,1.40 ± 0.02
C1=C2COCN=C12,2.16 ± 0.02
C=N[C]/C=C1\CO1,2.33 ± 0.02
C=NC1=CC12CO2,2.62 ± 0.02

isomer,energy
N[SiH](N)C#CC(=O)Br,0.00
NN[SiH2]C#CC(=O)Br,2.61 ± 0.02
N/[NH+]=[SiH]\C=C=C([O-])Br,4.05 ± 0.03

isomer,energy
O=C1N=CC=N1,0.00
[C-]#[N+]C(=O)N=C,1.03 ± 0.02
O=C1N=C[C]N1,1.32 ± 0.02
OC1=NC=C=N1,2.81 ± 0.09

isomer,energy
C#CC1(O)CSC=N1,0.00
C=C1OC12CSC=N2,0.09 ± 0.02
C#CC/C(O)=N\C=S,0.22 ± 0.02
C#CC(=O)CSC=N,0.37 ± 0.03
C#C/C(CO)=N/C=S,0.85 ± 0.02